Isomers, calculated energies in kcal/mol (gas phase, electronic energies; best shapes found; ±0.7 kcal/mol)

| isomer | energy |
|---|---|
| C=CCC(F)(Br)OCC | 0.0 |
| CCOC(F)(Br)C1CC1 | 5.2 |
| CCO/C(Br)=C\CCF | 8.8 |

---

| isomer | energy |
|---|---|
| CCN1CCC[SiH2]1 | 0.0 |
| CCN1CCC1[SiH3] | 44.0 |
| CC[NH+]1CCC1[SiH2-] | 81.7 |

---

| isomer | energy |
|---|---|
| C=C1C(=S)OC(O)C1(C)C | 0.0 |
| C=C[C@@]1(C)CC(=S)O[C@H]1O | 4.2 |
| C=C1C(=S)CC1(C)C(O)O | 22.7 |
| C[C@@]12O[C@H](O)[C@]1(C)CC2=S | 32.0 |
| C[C@@]12CC(S)=C1CO[C@@H]2O | 34.5 |

---

| isomer | energy |
|---|---|
| C[C@@H]1CCC(=O)O[C@@H](Br)O1 | 0.0 |
| C[C@@H]1CC[C@@]2(O)O[C@@]2(Br)O1 | 19.7 |
| CC[C@@H](C)O[C@]1(Br)OC1=O | 34.6 |